Isomers, calculated energies in kcal/mol (gas phase, no zero-point energy; best shapes found; ±0.5 kcal/mol)

COC(=O)SCC=O < COC(=S)OCC=O < COC(=O)SC1CO1
0, 18, 24

O=c1ocnn1/N=C\O < O=C1OCN=[N+]1/N=C\[O-] < O=C1OCN2OC=NN12
0, 27, 48

N=C1CCCCO1 < C1=NOCCCC1 < C=CCC/C=N\O < C=CCCCN=O < C=CCONC=C < [C]1CCCCON1
0, 44, 48, 64, 69, 75

CC(C)[C@]1(C)CCC[C@H](C)O1 < CCCC(C)OC(C)=C(C)C < C=COC(C)(CCC)C(C)C
0, 20, 23